Calculated barriers (gas phase, no zero-point energy; relative to separate molecules; closed-shell steps only; machine-learned potential)

Reactions of BC1CC/C(=C\C)CN1

| product | barrier (kJ/mol) |
|---|---|
| B/C=N/C/C(=C/C)CC | 254 ± 3 |
| B[C@@H]1CC[C@@]2(CC)CN12 | 342 ± 3 |
| B[C@@H]1CC[C@]2(CC)CN12 | 347 ± 3 |

Reactions of COC(N)(F)CC(=N)CS

| product | barrier (kJ/mol) |
|---|---|
| COC(=N)CC(=N)CS.F | 154 ± 3 |
| C=C(N)CS.COC(=N)F | 194 ± 3 |
| CO/C(N)=C\C(=N)CS.F | 195 ± 3 |
| CO.N=C(F)CC(=N)CS | 252 ± 3 |
| COC(N)(F)/C=C(/N)CS | 277 ± 3 |
| C=C(CS)NC(N)(F)OC | 348 ± 3 |
| C=S.COC(N)(F)CC=N | 369 ± 3 |

Reactions of CNC1=C[C]S1.O=C1N=CC=N1

| product | barrier (kJ/mol) |
|---|---|
| CNC1=C(C2C=NC(O)=N2)[C]S1 | 231 ± 4 |

Reactions of C#CCC1=CC(C2CC2)C1

| product | barrier (kJ/mol) |
|---|---|
| C#CCC(=C)/C=C/C1CC1 | 138 ± 2 |
| C=C1CC12C=C(C1CC1)C2 | 212 ± 2 |
| C#C[C@@H]1[C@@H]2C[C@@H](C3CC3)[C@H]12 | 274 ± 2 |
| C#CCC1=CC=C1.C1CC1 | 423 ± 9 |

Reactions of CCOC(O)(O)C(=O)O

| product | barrier (kJ/mol) |
|---|---|
| CCOC(=O)C(=O)O.O | 169 ± 2 |
| CCO.O=C(O)C(=O)O | 180 ± 2 |
| CCOC1(O)OC1(O)O | 192 ± 2 |
| CC=O.OC(O)=C(O)O | 291 ± 2 |

Reactions of CC(=O)C1=CCCCS1

| product | barrier (kJ/mol) |
|---|---|
| C=C.C=CC(=S)C(C)=O | 227 ± 3 |
| CC1=C2SCCCC2O1 | 228 ± 3 |
| C=C(O)C1=CCCCS1 | 281 ± 3 |
| C=CCCC(=S)C(C)=O | 313 ± 3 |
| C/C(O)=C1\SC[C@@H]2C[C@H]12 | 317 ± 3 |
| CC/C=C\C(=S)C(C)=O | 368 ± 9 |
| C/C(O)=C1\C=CCCS1 | 370 ± 3 |

Reactions of CB1CC(=N)NC(C)C1

| product | barrier (kJ/mol) |
|---|---|
| CB1CC(N)=NC(C)C1 | 186 ± 3 |
| C[B-]1=CC(C)[NH2+]C(=N)C1 | 242 ± 3 |
| C=CCB(C)CC(=N)N | 264 ± 3 |
| CB(CC#N)CC(C)N | 283 ± 3 |
| C/C=C/B(C)CC(=N)N | 292 ± 3 |
| CB(C)CC(C)N=C=N | 393 ± 3 |
| C.CB1CC=NC(=N)C1 | 433 ± 3 |

Reactions of BC=C=O

| product | barrier (kJ/mol) |
|---|---|
| B=CC=O | 162 ± 1 |
| BOC#C | 188 ± 1 |
| OC1=CB1 | 324 ± 2 |
| BC#CO | 393 ± 1 |

Reactions of OC1=CC(F)C1

| product | barrier (kJ/mol) |
|---|---|
| C=C(O)/C=C/F | 135 ± 2 |
| F.O=C1C=CC1 | 231 ± 2 |
| F.OC1=CC=C1 | 278 ± 2 |
| O=C1CC(F)C1 | 283 ± 2 |
| CC(F)C=C=O | 312 ± 2 |

Reactions of C/C=C\C=C\OC

| product | barrier (kJ/mol) |
|---|---|
| C=C/C=C\COC | 169 ± 1 |
| C/C=C\C(C)C=O | 243 ± 8 |

Reactions of C[C@@]1(F)N2N[C@]21C#COCl

| product | barrier (kJ/mol) |
|---|---|
| CC1(F)N=[NH+]C1=C=C=O.[Cl-] | 12 ± 3 |

Reactions of CCC(C)=C=C(F)C(C)=N

| product | barrier (kJ/mol) |
|---|---|
| C=C.CC#CC(F)C(C)=N | 263 ± 3 |
| C/C=C(C)/C=C(/F)C(C)=N | 271 ± 3 |
| CCC#C/C(F)=C(/C)NC | 362 ± 3 |
| CCC1(C)C=C(F)C(C)=N1 | 407 ± 3 |
| C.CCC(C)=C=C(F)C#N | 446 ± 3 |